Computed reactant, transition state and product (gas phase, electronic energies; ±3 kJ/mol)

C=C=N[C@@]1(F)N[C@H]1CC=O → CC#N.O=CCC1N=C1F

17
reactant, positions in Å
C 2.208 -1.655 -0.023
C 1.092 -1.526 -0.696
N 0.075 -1.407 -1.366
C -1.142 -0.970 -0.762
F -2.176 -1.603 -1.351
N -1.298 -0.760 0.639
C -1.342 0.410 -0.293
C -0.225 1.425 -0.288
C -0.091 2.015 1.093
O 0.830 1.760 1.829
H 2.874 -0.813 0.080
H 2.461 -2.602 0.426
H -0.396 -0.814 1.110
H -2.346 0.802 -0.395
H 0.727 0.972 -0.554
H -0.458 2.214 -1.005
H -0.910 2.676 1.427

17
transition state, 159 kJ/mol above the reactant
C 1.463 -1.489 0.576
C 1.109 -1.528 -0.761
N 0.337 -1.344 -1.641
C -1.219 -0.947 -0.753
F -2.033 -1.756 -1.417
N -1.104 -0.830 0.549
C -1.300 0.428 -0.315
C -0.179 1.431 -0.496
C 0.226 1.964 0.852
O 1.301 1.745 1.359
H 2.110 -0.668 0.870
H 1.664 -2.439 1.056
H 0.186 -1.118 0.845
H -2.280 0.866 -0.156
H 0.689 0.999 -0.982
H -0.554 2.254 -1.109
H -0.535 2.554 1.392

17
product, -14 kJ/mol relative to the reactant
C 1.847 -1.519 0.931
C 1.516 -1.505 -0.487
N 1.225 -1.478 -1.606
C -1.880 -0.784 -0.647
F -2.152 -1.688 -1.539
N -1.510 -0.714 0.533
C -1.778 0.607 -0.371
C -0.557 1.419 -0.727
C 0.095 1.902 0.543
O 1.234 1.651 0.852
H 2.513 -0.690 1.155
H 2.322 -2.459 1.193
H 0.929 -1.399 1.503
H -2.664 1.153 -0.070
H 0.158 0.838 -1.302
H -0.869 2.289 -1.309
H -0.549 2.496 1.216

Changing bonds at start, saddle and product (Å; atoms numbered as listed): N3-C4 1.43, 1.84, 3.32; N6-H13 1.02, 1.35, 2.71; C1-H13 2.96, 1.36, 1.09


CN[C@]1(C)[Si](C)(C)[Si@]1(N)O → C[C@@H]1NC[Si](C)(C)[Si@]1(N)O

26
reactant, positions in Å
C -1.597 -1.297 1.617
N -0.920 -0.012 1.482
C -0.626 0.385 0.100
C -1.805 0.496 -0.852
Si 1.037 -0.465 -0.462
C 1.663 -1.912 0.540
C 1.125 -0.796 -2.300
Si 0.779 1.653 0.203
N 0.812 2.855 -1.003
O 0.977 2.288 1.708
H -0.964 -2.077 1.198
H -2.565 -1.340 1.108
H -1.753 -1.517 2.672
H -1.492 0.704 1.917
H -2.291 -0.465 -1.034
H -2.560 1.185 -0.461
H -1.479 0.886 -1.818
H 1.194 -2.844 0.221
H 2.741 -2.016 0.408
H 1.462 -1.763 1.599
H 0.768 0.066 -2.864
H 0.516 -1.660 -2.571
H 2.152 -0.998 -2.608
H 0.202 3.655 -0.953
H 1.685 3.097 -1.438
H 0.769 1.646 2.392

26
transition state, 304 kJ/mol above the reactant
C -1.111 -1.207 0.659
N -1.154 0.047 1.400
C -1.131 1.100 0.329
C -2.422 1.812 0.057
Si 0.942 -0.904 -0.133
C 1.888 -2.023 1.035
C 0.974 -1.693 -1.827
Si 0.569 1.434 -0.066
N 0.878 2.154 -1.581
O 1.681 2.209 0.888
H -0.838 -0.545 -0.371
H -2.076 -1.530 0.243
H -0.683 -2.074 1.183
H -1.990 0.130 1.964
H -3.238 1.107 -0.150
H -2.753 2.449 0.885
H -2.323 2.457 -0.817
H 1.661 -3.079 0.886
H 2.953 -1.878 0.833
H 1.708 -1.758 2.076
H 0.381 -1.126 -2.543
H 0.612 -2.722 -1.803
H 2.005 -1.713 -2.189
H 0.228 2.111 -2.344
H 1.507 2.935 -1.646
H 1.561 2.066 1.828

26
product, -128 kJ/mol relative to the reactant
C -1.043 -1.415 0.274
N -1.473 -0.169 0.932
C -1.427 0.983 0.014
C -2.020 2.211 0.684
Si 0.793 -1.143 -0.140
C 1.835 -1.628 1.341
C 1.328 -2.109 -1.654
Si 0.412 1.147 -0.396
N 0.560 1.972 -1.883
O 1.247 2.079 0.679
H -1.995 0.769 -0.910
H -1.633 -1.638 -0.628
H -1.177 -2.248 0.968
H -2.408 -0.269 1.308
H -3.064 2.046 0.958
H -1.468 2.459 1.589
H -1.981 3.072 0.017
H 1.828 -2.710 1.482
H 2.873 -1.313 1.224
H 1.439 -1.171 2.249
H 0.732 -1.837 -2.526
H 1.219 -3.183 -1.492
H 2.374 -1.913 -1.890
H -0.134 1.882 -2.604
H 1.447 2.268 -2.249
H 1.568 1.617 1.453

Bond lengths, start to saddle to product (Å; atoms in order): C1-H11 1.09, 1.25, 2.66; C3-Si5 1.95, 2.92, 3.08; C1-Si5 3.46, 2.22, 1.90; C3-H11 2.72, 1.81, 1.11


CSC1C=CNP1 → CSC1CC=[NH+][P-]1 (hydrogen shift)

15
reactant, positions in Å
C 1.124 2.170 -1.302
S 0.016 0.801 -1.686
C 0.273 -0.209 -0.213
C -0.282 -1.604 -0.358
C -0.841 -2.063 0.768
N -0.840 -1.172 1.847
P -0.599 0.448 1.296
H 1.127 2.824 -2.170
H 2.135 1.806 -1.129
H 0.779 2.731 -0.437
H 1.352 -0.250 -0.028
H -0.123 -2.199 -1.243
H -1.223 -3.062 0.919
H -1.455 -1.357 2.618
H -1.820 0.629 0.583

15
transition state, 162 kJ/mol above the reactant
C 1.229 2.215 -1.154
S 0.151 0.884 -1.719
C 0.230 -0.170 -0.274
C -0.712 -1.353 -0.409
C -0.832 -1.989 0.839
N -0.777 -1.074 1.822
P -0.693 0.533 1.186
H 1.306 2.927 -1.970
H 2.221 1.831 -0.923
H 0.813 2.714 -0.281
H 1.267 -0.454 -0.061
H -0.734 -1.936 -1.323
H -1.104 -3.013 1.038
H -1.042 -1.296 2.766
H -1.698 -0.329 -0.074

15
product, 68 kJ/mol relative to the reactant
C 1.102 2.307 -1.105
S 0.038 0.973 -1.674
C 0.171 -0.120 -0.253
C -0.700 -1.361 -0.450
C -0.836 -1.957 0.909
N -0.787 -1.006 1.832
P -0.363 0.600 1.405
H 1.195 3.015 -1.925
H 2.091 1.926 -0.850
H 0.668 2.814 -0.245
H 1.219 -0.428 -0.153
H -0.287 -2.044 -1.189
H -1.172 -2.950 1.158
H -1.017 -1.234 2.789
H -1.701 -1.043 -0.786

Changing bonds at start, saddle and product (Å; atoms numbered as listed): P7-H15 1.43, 1.83, 3.05; C4-H15 2.87, 1.46, 1.10